Computed reactions and barriers (electronic energies, gas phase; reactants and products apart; closed-shell steps only)

CC[C@H:1]1C=C(C)[C@:2]1(Cl)CC>>CC/[CH:1]=C\C(C)=[C:2](\Cl)CC
broken C1–C2
energy change -3 ± 1 kcal/mol, barrier 39 ± 1 kcal/mol

CC[C@H]1C=[C:1](C)[C@:2]1(Cl)[CH2:3]C>>CCC(/C=[CH:1]/C)/[C:2](Cl)=[CH:3]/C
broken C1–C2, C3–H4; formed C1–H4
energy change -2 ± 1 kcal/mol, barrier 76 ± 2 kcal/mol

CC[C@@H]1[C@@](Cl)(C[CH3:3])[C:2](C)=[CH:1]1>>CC[C@@H]1[C@@]2(Cl)C[CH2:3][C@@H:1]1[C@H:2]2C
broken C3–H4; formed C1–C3, C2–H4
energy change -3 ± 1 kcal/mol, barrier 110 ± 1 kcal/mol

C/N=[C:2](/[BH2:1])[F:3]>>C[N+]#[C:2][BH2-:1][F:3]
broken C2–F3; formed B1–F3
energy change -33 ± 1 kcal/mol, barrier 7 ± 1 kcal/mol

C/[N:3]=[C:2](\F)[BH2:1]>>C[N:3]1[BH:1][CH:2]1F
broken B1–H4; formed B1–N3, C2–H4
energy change -10 ± 1 kcal/mol, barrier 50 ± 1 kcal/mol

C/[N:2]=C(\F)[BH2:1]>>C[NH+:2]1C(F)=[BH-:1]1
broken B1–H3; formed B1–N2, N2–H3
energy change 28 ± 1 kcal/mol, barrier 73 ± 1 kcal/mol

NS[C:3]1=[N:4]C1.O[NH:2]C(CS)=[CH2:1]>>NS[C:3]1([CH2:1]/C(CS)=[N:2]\O)C[NH:4]1
broken N2–H5; formed C1–C3, H5–N4
energy change -42 ± 1 kcal/mol, barrier 23 ± 1 kcal/mol

NS[C:3]1=[N:4]C1.O[NH:2]C(CS)=[CH2:1]>>NS[CH:3]1C[N:4]1[CH2:1]/C(CS)=[N:2]\O
broken N2–H5; formed C1–N4, H5–C3
energy change -31 ± 1 kcal/mol, barrier 38 ± 1 kcal/mol

C=C(CS)[NH:1]O.NS[C:2]1=[N:3]C1>>C=C(CS)[N:1](O)[C:2]1(SN)C[NH:3]1
broken N1–H4; formed N1–C2, H4–N3
energy change -22 ± 1 kcal/mol, barrier 39 ± 1 kcal/mol

NS[C:3]1=N[CH2:4]1.ON[C:2](CS)=[CH2:1]>>NS[C@@:3]1([C@:2](CS)(NO)[CH3:1])N=[CH:4]1
broken C4–H5; formed C1–H5, C2–C3
energy change -19 ± 1 kcal/mol, barrier 40 ± 1 kcal/mol

O=C(C1([C:2](=S)[Cl:3])CC1)[NH2:1]>>O=C1C2(CC2)[C:2](=S)[NH:1]1.[ClH:3]
broken N1–H4, C2–Cl3; formed N1–C2, Cl3–H4
energy change 14 ± 1 kcal/mol, barrier 45 ± 1 kcal/mol

S=C(Cl)C1(C([NH2:1])=[O:2])CC1>>S=C(Cl)C1(C(=[NH:1])[OH:2])CC1
broken N1–H3; formed O2–H3
energy change 13 ± 1 kcal/mol, barrier 46 ± 1 kcal/mol

O=C(C1([C:2](Cl)=[S:3])CC1)[NH2:1]>>O=C1C2(CC2)[C:2](Cl)([SH:3])[NH:1]1
broken N1–H4; formed N1–C2, S3–H4
energy change 12 ± 1 kcal/mol, barrier 53 ± 1 kcal/mol

O=[C:2]([NH2:1])[C:3]1(C(Cl)=[S:4])CC1>>ClC(=[C:3]1CC1)[SH:4].O=[C:2]=[NH:1]
broken N1–H5, C2–C3; formed S4–H5
energy change 34 ± 1 kcal/mol, barrier 56 ± 1 kcal/mol

O=[C:2]([NH2:1])[C:3]1(C(=S)Cl)CC1>>O=[C:2]=[NH:1].S=C(Cl)[CH:3]1CC1
broken N1–H4, C2–C3; formed C3–H4
energy change 15 ± 1 kcal/mol, barrier 82 ± 1 kcal/mol

CC/C(Cl)=[C:1](\[NH:2]C)[O:3]C>>CCC(Cl)=[C:1]=[N:2]C.C[OH:3]
broken C1–O3, N2–H4; formed O3–H4
energy change 25 ± 1 kcal/mol, barrier 57 ± 1 kcal/mol

CO/C(=C(\Cl)[CH2:2][CH3:1])[NH:3]C>>CO/C(C(Cl)=[CH2:2])=[N:3]\C.[CH4:1]
broken C1–C2, N3–H4; formed C1–H4
energy change 15 ± 1 kcal/mol, barrier 67 ± 1 kcal/mol

ClC1C[SiH2:2]C1.ClN1[C]N[C:1]1>>ClN1[C]N[C@H:1]1[Si@@H:2]1C[C@@H](Cl)C1
broken Si2–H3; formed C1–Si2, C1–H3
energy change -69 ± 1 kcal/mol, barrier -1 ± 1 kcal/mol

CN(N)C1=C=N[CH:1](O)[S:2]1>>CN(N)C(=C=N[CH:1]=[OH+])[S-:2]
broken C1–S2
energy change -7 ± 1 kcal/mol, barrier 4 ± 1 kcal/mol

CN(N)C1=C=[N:1][CH:2](O)S1>>CN(N)[C-](C#[N:1])/[S+]=[CH:2]\O
broken N1–C2
energy change 4 ± 1 kcal/mol, barrier 31 ± 2 kcal/mol

C[C:1](C)=C1S[CH2:2][O:3][C:4]1(C)C>>C[CH:1](C)C(S[CH:2]=[O:3])=[C:4](C)C
broken C2–H5, O3–C4; formed C1–H5
energy change 0 ± 1 kcal/mol, barrier 75 ± 1 kcal/mol

CC1([CH3:3])OCS[C:2]1=[C:1](C)C>>C[C@@]12OCS[C@:2]1([CH:1](C)C)[CH2:3]2
broken C3–H4; formed C1–H4, C2–C3
energy change 11 ± 1 kcal/mol, barrier 77 ± 2 kcal/mol

CC(=C1SCO[C:2]1(C)[CH3:3])[CH3:1]>>CC(C1=[C:2](C)OCS1)=[CH2:1].[CH4:3]
broken C1–H4, C2–C3; formed C3–H4
energy change 18 ± 1 kcal/mol, barrier 80 ± 1 kcal/mol

CC(C)=[C:1]1SCO[C:2]1(C)[CH3:3]>>CC(C)=[CH:1]SCO[C:2](C)=[CH2:3]
broken C1–C2, C3–H4; formed C1–H4
energy change 18 ± 1 kcal/mol, barrier 101 ± 1 kcal/mol